Calculated reaction energies (gas phase, no zero-point energy; relative to separate molecules; products apart, ions in contact)

CC(=N)[CH2:2]SF.O=[S+]/C=C(/Br)O[O-:1]>>CC(=N)/[CH:2]=[S+]\F.[O-]S/C=C(/Br)O[OH:1]
broken C2–H3; formed O1–H3
reaction energy 49 ± 9 kJ/mol

N=C(CSF)[CH3:3].O=[S+]/C=[C:1](/Br)O[O-:2]>>N=C(CSF)[CH2:3][O:2]O[CH:1](Br)C=S=O
broken C3–H4; formed C1–H4, O2–C3
reaction energy -102 ± 4 kJ/mol

* * *

CC1=C[PH:1][C@@]2(Cl)C[O:2][C@@H:3]12>>CC1=[CH:3]C(Cl)(C[OH:2])[P:1]=C1
broken P1–H4, O2–C3; formed O2–H4
reaction energy -65 ± 3 kJ/mol

CC1=CP[C@@:1]2(Cl)CO[C@@H:2]12>>CC1=[CH:2]OC[C:1](Cl)=[PH]=C1
broken C1–C2
reaction energy 168 ± 3 kJ/mol

CC1=CP[C@:1]2(Cl)[CH2:2][O:3][C@H:4]12>>Cc1c[pH][c:1](Cl)[cH:4]1.[CH2:2]=[O:3]
broken C1–C2, O3–C4
reaction energy 23 ± 3 kJ/mol

CC1=C[PH:1][C@@:2]2([Cl:3])CO[C@@H]12>>CC1=C[P:1]=[C:2]2COC12.[ClH:3]
broken P1–H4, C2–Cl3; formed Cl3–H4
reaction energy 125 ± 3 kJ/mol

CC1=CP[C@@:1]2(Cl)[CH2:2][O:3][C@@H:4]12>>C/C(=C/P[C:1](Cl)=[CH2:2])[CH:4]=[O:3]
broken C1–C4, C2–O3
reaction energy -3 ± 3 kJ/mol

CC1=CP[C@:1]2([Cl:2])[C@H]1O[CH2:3]2>>CC1=CP[C:1]2=[CH:3]OC12.[ClH:2]
broken C1–Cl2, C3–H4; formed Cl2–H4
reaction energy 123 ± 3 kJ/mol

* * *

ClC1=NCC1[NH2:1].O=[C:2]1SB[O:3]1>>O=[C:2](SB[OH:3])[NH:1]C1CN=C1Cl
broken N1–H4, C2–O3; formed N1–C2, H4–O3
reaction energy -148 ± 3 kJ/mol